[1,3] hydrogen shift, calculated reaction energy and barrier (gas phase, no zero-point energy; closed-shell steps only; ±0.6 kcal/mol)

(reaction energy, barrier; kcal/mol)
CC/C=C(/C)O | CCCC(C)=O | -11 | 62
NC(=O)C(=O)SSNO | N=C(O)C(=O)SSNO | +14 | 51
CN(C)C/C(O)=C\[N+](=O)[O-] | CN(C)CC(O)=C=[N+]([O-])O | +42 | 62
C=C(O)CO | C/C(O)=C/O | -3 | 75
NC(=O)/C=C(\O)Cc1ccc(Cl)cc1 | NC(=O)C/C(O)=C/c1ccc(Cl)cc1 | +7 | 85
CC/N=C/C(C)N(C)O | CCN/C=C(\C)N(C)O | +6 | 70